Calculated reactions and barriers (electronic energies, gas phase; from a machine-learned potential, ±1.2 kcal/mol)

reactant: C=C(CF)CC(c1ccc(C(F)(F)F)c[cH:2]1)[O-:1]
product: C=C(CF)CC(c1ccc(C(F)(F)F)c[c-:2]1)[OH:1]
bonds: broken C2–H3; formed O1–H3
reaction energy: 19 kcal/mol
barrier: 22 kcal/mol

reactant: C=C(CF)C[CH:1](c1ccc(C(F)(F)F)cc1)[O-:2]
product: C=C(CF)C[C-:1](c1ccc(C(F)(F)F)cc1)[OH:2]
bonds: broken C1–H3; formed O2–H3
reaction energy: 11 kcal/mol
barrier: 54 kcal/mol